Isomers, calculated energies in kJ/mol (electronic energies, gas phase; best shapes found; from a machine-learned potential)

CC(C)=C(C)/C(S)=C(\C)N  0
C/C(N)=C1/SC1(C)C(C)C  26 ± 3
CC1=C(S)C(C)(N)C1(C)C  33 ± 3

---

CC(C)C=N  0
CC(C)=CN  3 ± 1
C[C@@H]1C[C@H]1N  51 ± 1

---

C=C1C(F)OCBN1C  0
CN1BCOC/C1=C/F  56 ± 3
CN=BCOC/C=C/F  145 ± 3
CNBCOC=C=CF  168 ± 3
C[N+]1=C(CF)COC=[BH-]1  170 ± 3

---

CC(=O)N(C)CN  0
C=NOC(C)NC  222 ± 2
CC1ONCN1C  226 ± 2
C=CN(C)CNO  267 ± 2

---

C=C(C=N)CC  0
C1C[C@@H]2N[C@@H]2C1  10 ± 2
N=CC1CCC1  39 ± 2
NC=C1CCC1  52 ± 2

---

O=C1NBC=C(F)C1=O  0
O=C=NB/C=C(/F)C=O  57 ± 3
O=C1C(F)=CBN=C1O  99 ± 3
O=C1N2BC=C(F)C12O  211 ± 3
O=C1NB2CC2(F)C1=O  233 ± 3
O=C=[NH+][BH-]1C=C(F)C1=O  233 ± 3
O=C1NBC2OC1=C2F  316 ± 3